Calculated reaction energies (gas phase, electronic energies; reactants and products apart; closed-shell steps only)

Start: CC(CN(C)C)C1=CN1

| product | reaction energy (kcal/mol) |
|---|---|
| C=C(C)C1=CN1.CNC | +15.6 ± 0.6 |
| CC(CN(C)C)C1=NC1 | -33.0 ± 0.6 |
| C[C@H](CN(C)C)[C@H]1C=N1 | -28.8 ± 0.6 |

Start: C/C(=C/P)P(C)C

| product | reaction energy (kcal/mol) |
|---|---|
| CC1=P(C)(C)PC1 | +22.2 ± 0.5 |
| CP(C)C1(C)CP1 | -6.5 ± 0.5 |
| C.C/P=C(\C)C=P | +17.0 ± 0.5 |
| C=C(C=P)P(C)C.[H][H] | +32.5 ± 0.5 |

Start: C=C(C=O)/C=C(\O)CCC

| product | reaction energy (kcal/mol) |
|---|---|
| CCCC(=O)/C=C(\C)C=O | -4.5 ± 0.4 |
| C=C(C=O)CC(=O)CCC | -4.0 ± 0.4 |
| C=C=CC(O)CCC.[C-]#[O+] | +27.9 ± 0.4 |
| CC/C=C(O)\C=C1\CC1O | +36.4 ± 0.4 |
| CCCC(O)=C=C1CC1O | +53.0 ± 0.4 |
| CC/C=C(O)\C=C(\C)C=O | +5.9 ± 0.4 |

Start: C=CCC1CO1.SN=C1CCC1

| product | reaction energy (kcal/mol) |
|---|---|
| S=NC1(CCCC2CO2)CCC1 | -7.6 ± 2.2 |
| C[C@H](C[C@H]1CO1)N(S)C1=CCC1 | -14.5 ± 0.8 |
| C[C@H](C[C@H]1CO1)SN=C1CCC1 | -28.6 ± 0.8 |
| C[C@H](C[C@@H]1CO1)C1CC(=NS)C1 | -27.3 ± 0.8 |

Start: CNC(C)NO.O=C(F)C1=NS1

| product | reaction energy (kcal/mol) |
|---|---|
| CC(NO)N(C)C(=O)F.[C-]1=N[SH+]1 | -8.7 ± 0.8 |
| CNC(CNC(=S)C(=O)F)NO | -61.9 ± 0.8 |

Start: C/C(=N\C(N)=C(Br)Br)N(C)O

| product | reaction energy (kcal/mol) |
|---|---|
| CN(O)C1(C)N=C(N)C1(Br)Br | +5.4 ± 0.8 |
| C=C(/N=C(/N)C(Br)Br)N(C)O | +5.3 ± 0.8 |
| C/C(=N\C(=N)C(Br)Br)N(C)O | -2.7 ± 0.8 |
| C=N/C(C)=N/C(N)=C(Br)Br.O | -16.5 ± 0.8 |

Start: CCC1(O)CCCN=C=C1C

| product | reaction energy (kcal/mol) |
|---|---|
| CC=C=NCCCC(=O)CC | -9.3 ± 0.8 |
| CCC1=CCCN=C=C1C.O | +11.8 ± 0.8 |
| CCCN=C=C(C)C(=O)CC | -17.3 ± 0.8 |
| CC.CC1=C=NCCCC1=O | +3.2 ± 0.8 |

Start: C[C@](N)(C#CO)[C@H](P)S

| product | reaction energy (kcal/mol) |
|---|---|
| CC(N)(C#CO)C1[PH3]S1 | +23.5 ± 0.6 |
| CC(N)=C=CO.PC=S | +10.3 ± 0.7 |
| C[C@@]1(N)[C@H](P)S[C@H]1[C]O | +12.3 ± 0.7 |
| C[C@]12[NH2+][C-]1[C@H](O)S[C@H]2P | +12.2 ± 0.6 |
| CC(N)(C#CO)C=P.S | +19.6 ± 0.6 |

Start: O=C1CC(Cl)(Cl)ON1

| product | reaction energy (kcal/mol) |
|---|---|
| Cl.O=c1cc(Cl)o[nH]1 | +7.5 ± 0.6 |
| C=C(Cl)ONC(=O)Cl | +14.3 ± 0.6 |
| OC1=NOC(Cl)(Cl)C1 | +3.2 ± 0.6 |
| OC1=CC(Cl)(Cl)ON1 | +18.4 ± 0.6 |
| NOC(Cl)(Cl)C=C=O | +27.8 ± 0.6 |
| CC(Cl)(Cl)ON=C=O | +15.8 ± 0.6 |

Start: C=C=CCNF

| product | reaction energy (kcal/mol) |
|---|---|
| C#CC.C=NF | +13.0 ± 0.4 |
| C=C=CC=N.F | -39.8 ± 0.4 |
| C=C1C2CN12.F | -9.8 ± 0.4 |
| C=C=C.C=NF | +14.4 ± 0.4 |
| C#CCF.C=N | -15.2 ± 0.4 |

Start: CC(C)(C)C(O)(C=O)C(N)=O

| product | reaction energy (kcal/mol) |
|---|---|
| CC(C)(C)[C@]1(C=O)O[C@]1(N)O | +36.0 ± 0.8 |
| CC(C)(C)/C(O)=C/O.N=C=O | +25.5 ± 0.8 |
| CC(C)(C)C(=O)C=O.N.[C-]#[O+] | +33.3 ± 0.8 |
| CC(C)(C)/C(O)=C(\N)O.[C-]#[O+] | +30.4 ± 0.8 |
| CC(C)C.NC(=O)C(O)=C=O | +33.7 ± 0.8 |

Start: C=C[C@]1(CC)CN(S)[C@@H]1N

| product | reaction energy (kcal/mol) |
|---|---|
| C/C=C(/CC)CN(S)C=N | -9.8 ± 0.7 |
| C/C=C(\CC)CN(S)C=N | -10.4 ± 0.7 |
| C=CC(C=N)(CC)CNS | -3.5 ± 0.7 |
| CC[C@]12CN(S[C@@H]1C)[C@@H]2N | -11.9 ± 0.7 |
| CC[C@@]12CN(S)[C@@H]1N[C@H]2C | +8.2 ± 0.7 |